Calculated barriers (gas phase, electronic energies; ±0.5 kcal/mol)

**C=C(C)CCC=O**

| product | barrier (kcal/mol) | kind |
|---|---|---|
| C=C1CCC(O)C1 | 44 |  |
| C=COCC(=C)C | 49 | [3,3] sigmatropic shift |
| CC1=CCC(O)C1 | 59 |  |
| C=C1CCCOC1 | 61 |  |
| C=C(C)C/C=C\O | 62 |  |
| CC1CC=COC1 | 68 |  |
| CC1=CCCOC1 | 71 |  |
| CC1(C)CCC1=O | 73 |  |

**O=CC(CO)CCl**

| product | barrier (kcal/mol) | kind |
|---|---|---|
| C=O.O/C=C/CCl | 41 | loss of formaldehyde |
| O[C@H]1OC[C@H]1CCl | 52 |  |
| O[C@H]1OC[C@@H]1CCl | 53 |  |
| O/C=C(\CO)CCl | 53 |  |
| C=C(C=O)CCl.O | 58 | loss of water |
| C=C(C=O)CO.Cl | 61 | loss of hydrogen chloride |
| O/C=C(/CO)CCl | 73 | [1,3] hydrogen shift |
| C=O.O=CCCCl | 94 | loss of formaldehyde |

**CS(=O)(=O)CC(C=O)C=O**

| product | barrier (kcal/mol) | kind |
|---|---|---|
| CS(=O)(=O)C/C(C=O)=C\O | 39 |  |
| C=S1(=O)CC(C=O)C(O)O1 | 48 |  |
| CS1(=O)=CC(C=O)C(O)O1 | 56 |  |
| CS(=O)(O)=CC(C=O)C=O | 59 | [1,3] hydrogen shift |
| C=O.CS(=O)(=O)CC=C=O | 74 | loss of formaldehyde |